Easiest reactions found, calculated (gas phase, no zero-point energy; reactants and products apart; closed-shell steps only; from a machine-learned potential)

reaction, barrier, reaction energy (kcal/mol)
CON1CONC(C)C1>>CC1CN=CON1.CO  61 ± 1  -25 ± 1
CON1CONC(C)C1>>CNC1CN(OC)CO1  80 ± 1  -26 ± 1
C/N=C(\C)SC(N)SN>>CNC(C)=S.N=CSN  20 ± 1  3 ± 1
C/N=C(\C)SC(N)SN>>C/N=C(\C)SN.NC=S  45 ± 1  6 ± 1
C/N=C(\C)SC(N)SN>>C/N=C(\C)S.N=CSN  48 ± 1  17 ± 1
C/N=C(\C)SC(N)SN>>C/N=C(\C)[NH2+]C([S-])SN  50 ± 1  21 ± 1
C/N=C(\C)SC(N)SN>>C/N=C(\C)SC=N.NS  55 ± 1  22 ± 1
C/N=C(\C)SC(N)SN>>C/N=C(\C)SC(N)=S.N  62 ± 1  -12 ± 1
[O-]/C=C/[SiH3]>>O/C=[C-]/[SiH3]  58 ± 1  35 ± 1
CN(O)/C=C\O.NP1CCCC1>>CN(O)CC(O)NP1CCCC1  65 ± 1  -20 ± 1
O=C(C(=S)Cl)C1OCO1>>C=O.O=CC(=O)C(=S)Cl  35 ± 1  0 ± 1
O=C(C(=S)Cl)C1OCO1>>O/C(=C(/[S-])Cl)C1OC=[O+]1  56 ± 2  41 ± 2
O=C(C(=S)Cl)C1OCO1>>OC(C(=S)Cl)=C1OCO1  74 ± 1  -6 ± 1
C=C(/C=C/CN)B(C)CC>>CCB(C)C1=CC(CN)C1  41 ± 1  6 ± 1
C=C(/C=C/CN)B(C)CC>>CCB(C)/C(C)=C/C=C\N  67 ± 1  -11 ± 1